Lowest calculated barriers found (gas phase, no zero-point energy; reactants and products apart; closed-shell steps only; machine-learned potential)

CC12COC=C1C2
1. C[C@@]12C[C@]1(C=O)C2; energy change -104 ± 1 kJ/mol, activation energy 88 ± 1 kJ/mol
2. C=C1CC=COC1; energy change -187 ± 1 kJ/mol, activation energy 189 ± 2 kJ/mol
3. CC1C=C=COC1; energy change -18 ± 1 kJ/mol, activation energy 246 ± 2 kJ/mol
[CH2+]/C(C)=C\C(C)(C)C
1. C=C(C)CC[C+](C)C; energy change -26 ± 1 kJ/mol, activation energy 79 ± 1 kJ/mol
FSC1COCC1=S
1. F[SH+]C1=C([S-])COC1; energy change 68 ± 2 kJ/mol, activation energy 205 ± 2 kJ/mol
2. F.S=C1COCC1=S; energy change -12 ± 2 kJ/mol, activation energy 213 ± 2 kJ/mol
3. FCOCC(=S)C=S; energy change -4 ± 2 kJ/mol, activation energy 241 ± 2 kJ/mol
4. CC(=S)C(C=O)SF; energy change -6 ± 2 kJ/mol, activation energy 314 ± 9 kJ/mol
5. CC(SF)C(=S)C=O; energy change -18 ± 2 kJ/mol, activation energy 360 ± 9 kJ/mol
C=C[C@H](N)[C@](O)(C=O)C(C)C
1. C=CC=N.CC(C)/C(O)=C/O; energy change 103 ± 3 kJ/mol, activation energy 138 ± 3 kJ/mol
2. C/C=C/N.CC(C)C(=O)C=O; energy change 50 ± 3 kJ/mol, activation energy 204 ± 3 kJ/mol
3. C/C=C\N.CC(C)C(=O)C=O; energy change 48 ± 3 kJ/mol, activation energy 205 ± 3 kJ/mol
4. C=C/C(N)=C(\O)C(C)C.C=O; energy change 107 ± 3 kJ/mol, activation energy 253 ± 3 kJ/mol
5. C=CC(N)C(=O)C=O.CCC; energy change 76 ± 3 kJ/mol, activation energy 398 ± 3 kJ/mol
C=CC(O)C(=S)CC
1. C=C/C(O)=C(\S)CC; energy change -13 ± 2 kJ/mol, activation energy 236 ± 2 kJ/mol
2. C/C=C1/S[C@H](C)[C@@H]1O; energy change -15 ± 2 kJ/mol, activation energy 261 ± 3 kJ/mol
3. C/C=C/O.CC=C=S; energy change 108 ± 2 kJ/mol, activation energy 269 ± 2 kJ/mol
4. CCC(=S)C1(O)CC1; energy change 10 ± 2 kJ/mol, activation energy 305 ± 9 kJ/mol
5. C=CC=O.CCC=S; energy change 68 ± 2 kJ/mol, activation energy 389 ± 2 kJ/mol
C1=NCCC1.OCN=C=C=S
1. O/C=N\C#CSC1CCCN1; energy change -150 ± 9 kJ/mol, activation energy 65 ± 9 kJ/mol
2. O/C=N\C(=C=S)C1CCCN1; energy change -201 ± 9 kJ/mol, activation energy 65 ± 9 kJ/mol
3. OC/N=C1/S[C@H]1[C@H]1CC=NC1; energy change -177 ± 9 kJ/mol, activation energy 98 ± 9 kJ/mol
CC1(S)CNO1
1. CC(=S)CNO; energy change -44 ± 2 kJ/mol, activation energy 143 ± 2 kJ/mol
2. CC(=[SH+])CN[O-]; energy change 90 ± 9 kJ/mol, activation energy 171 ± 9 kJ/mol
3. CC1=CNO1.S; energy change 93 ± 2 kJ/mol, activation energy 227 ± 2 kJ/mol
CSN=C=C(C)N
1. CSC(C)(N)C#N; energy change -143 ± 2 kJ/mol, activation energy 93 ± 9 kJ/mol
2. CS/N=C/C(C)=N; energy change -84 ± 2 kJ/mol, activation energy 301 ± 2 kJ/mol